Computed reactions, easiest found (gas phase, electronic energies; relative to separate molecules; products apart, ions in contact; closed-shell steps only; from a machine-learned potential)

CCN(O)CN.CS/C(N)=C/O

| product | barrier (kcal/mol) | reaction energy (kcal/mol) | kind |
|---|---|---|---|
| CCN(O)CN[C@@H](O)[C@H](N)SC | 53.3 ± 0.9 | -17.0 ± 0.8 | addition |
| CS/C=C(\N)C(C)N(O)CN.O | 99.2 ± 0.9 | -12.7 ± 0.8 |  |

C=CC(=C)C.O=S(=O)(Cl)Cc1ccncc1

| product | barrier (kcal/mol) | reaction energy (kcal/mol) | kind |
|---|---|---|---|
| CC1=CC[C@@]2(CS(=O)(=O)Cl)C=CN=C[C@H]2C1 | 35.3 ± 1.2 | -10.4 ± 1.1 | [4+2] cycloaddition |
| C=C=C(C)CO[SH](=O)(Cl)Cc1ccncc1 | 96.1 ± 1.2 | 62.0 ± 1.1 | addition |

CC(=C=O)C(C=N)OCN

| product | barrier (kcal/mol) | reaction energy (kcal/mol) | kind |
|---|---|---|---|
| CC1=C([O-])[NH+]=CC1OCN | 7.6 ± 0.7 | 3.6 ± 0.7 | ring closure (ring of 5) |
| C/C(C=O)=C\C=N.NC=O | 45.5 ± 0.7 | -19.8 ± 0.7 |  |
| C[C@@H]1C(=O)NCO[C@@H]1C=N | 45.8 ± 0.7 | -34.5 ± 0.7 |  |
| C=C1C(=O)[C@@H](N)[C@H]1OCN | 50.0 ± 2.1 | 1.3 ± 0.7 |  |

CC(=O)N(C)CCC(=O)O

| product | barrier (kcal/mol) | reaction energy (kcal/mol) | kind |
|---|---|---|---|
| C=CC(=O)O.CNC(C)=O | 63.1 ± 0.7 | 18.5 ± 0.7 |  |
| C/N=C(/C)O.C=CC(=O)O | 63.8 ± 0.7 | 33.0 ± 0.7 |  |
| C=C(O)N(C)CCC(=O)O | 65.2 ± 0.7 | 24.2 ± 0.7 | [1,3] hydrogen shift |
| C=C([O-])[NH+](C)CCC(=O)O | 74.2 ± 0.7 | 37.9 ± 0.7 | [1,3] hydrogen shift |
| CC(=O)N(C)CC=C=O.O | 75.0 ± 0.7 | 37.6 ± 0.7 | loss of water |
| CC(=O)N(C)CC=C(O)O | 76.7 ± 0.7 | 25.1 ± 0.7 | [1,3] hydrogen shift |
| CCN(C)C(C)=O.O=C=O | 78.1 ± 0.7 | -4.5 ± 0.7 | loss of carbon dioxide |
| C=NCCC(=O)O.CC=O | 90.8 ± 0.7 | 37.5 ± 0.7 | loss of acetaldehyde |

CC1(S)C=C1.NC1=N[SiH2]1

| product | barrier (kcal/mol) | reaction energy (kcal/mol) | kind |
|---|---|---|---|
| C[C@@]1(S)C[C@@H]1N1[SiH2]C1=N | 16.4 ± 0.6 | -41.9 ± 0.7 | addition |
| CC1(S[SiH2]N[C]N)C=C1 | 26.1 ± 0.6 | -38.0 ± 0.7 |  |

C=CC=C.O=S(=O)(Cl)CC1CC1

| product | barrier (kcal/mol) | reaction energy (kcal/mol) | kind |
|---|---|---|---|
| C=CC(C)OS(=O)(Cl)=CC1CC1 | 53.4 ± 0.9 | 30.5 ± 0.8 | addition |
| C=CC1COS1(=O)(Cl)CC1CC1 | 62.4 ± 2.2 | 27.6 ± 0.8 | [2+2] cycloaddition |
| O=S1(CC2CC2)=[O+]CC=CC1.[Cl-] | 65.9 ± 0.9 | 14.8 ± 0.8 |  |
| C=CC(=C)S(=O)(O)(Cl)CC1CC1 | 80.1 ± 0.9 | 47.9 ± 0.9 | addition |